Calculated reaction energies (gas phase, no zero-point energy; products apart, ions in contact; from a machine-learned potential)

From C=CO[C@H](C=C)[C@H]1CO1
* O=CCC/C=C/C1CO1, energy change -19.2 ± 0.4 kcal/mol
* C=CO/C(C=C)=C/CO, energy change -16.0 ± 0.4 kcal/mol
* C1=C(C2CO2)OCCC1, energy change -25.7 ± 0.4 kcal/mol

---

From C=COC(/C=C/N(C)C)OC
* CO/C=C/C(CC=O)N(C)C, energy change -8.8 ± 0.8 kcal/mol
* C=C=O.CO/C=C/CN(C)C, energy change 13.0 ± 0.8 kcal/mol
* COC1=C[C@H](N(C)C)[C@@H](C)O1, energy change -19.9 ± 0.8 kcal/mol
* C#C.COC(O)/C=C/N(C)C, energy change 29.8 ± 0.8 kcal/mol
* COC1C=C(N(C)C)C[CH-][OH+]1, energy change 62.5 ± 0.8 kcal/mol

---

From C=COC(C=C)C(F)(F)F
* O=CCC/C=C/C(F)(F)F, energy change -19.9 ± 0.7 kcal/mol
* O=CCC/C=C\C(F)(F)F, energy change -17.8 ± 0.7 kcal/mol
* C/C=C/C(F)(F)F.C=C=O, energy change 0.4 ± 0.7 kcal/mol
* C=C[C-](/[O+]=C\C)C(F)(F)F, energy change 39.4 ± 0.7 kcal/mol
* C/C=C\C(F)(F)F.C=C=O, energy change 2.6 ± 0.7 kcal/mol
* C=C=CC(F)(F)F.CC=O, energy change 15.9 ± 0.7 kcal/mol
* FC(F)(F)C1=CCCCO1, energy change -23.9 ± 0.7 kcal/mol
* C=COC(C=C)=C(F)F.F, energy change 28.1 ± 0.7 kcal/mol
* C=C=CC(F)(F)F.C=CO, energy change 25.2 ± 0.7 kcal/mol

---

From C=COC(C=C)c1ccc(F)cc1
* O=CCC/C=C\c1ccc(F)cc1, energy change -18.3 ± 0.9 kcal/mol
* O=CCC/C=C/c1ccc(F)cc1, energy change -20.1 ± 0.9 kcal/mol
* C=C/C=C1\C=CC(F)=CC1CC=O, energy change 8.4 ± 0.9 kcal/mol
* C=C/C=C1/C=CC(F)=CC1CC=O, energy change 7.1 ± 0.9 kcal/mol
* C=C[C@H]1O[C@@H]2C[C@@H]3C=C1[C@H]2C=C3F, energy change 32.2 ± 0.9 kcal/mol
* C=C[C@H]1O[C@@H]2C[C@H]3C=C(F)[C@@H]2C=C13, energy change 63.9 ± 0.9 kcal/mol
* C=CO/C(C=C)=C1\C=CC(F)=CC1, energy change 24.2 ± 0.9 kcal/mol

---

From C=COC(F)/C=C/[SiH3]
* O=CCC([SiH3])/C=C\F, energy change -10.3 ± 0.6 kcal/mol
* O=CCC([SiH3])/C=C/F, energy change -9.2 ± 0.6 kcal/mol
* C=C=O.F/C=C/C[SiH3], energy change 10.7 ± 0.6 kcal/mol
* C=C=O.F/C=C\C[SiH3], energy change 9.4 ± 0.6 kcal/mol
* C/C=[O+]\[C-](F)/C=C/[SiH3], energy change 41.5 ± 2.1 kcal/mol
* CC=O.FC=C=C[SiH3], energy change 25.6 ± 0.6 kcal/mol
* C=COC=C=C[SiH3].F, energy change 29.8 ± 0.6 kcal/mol
* C/C=[O+]/[C-](F)/C=C/[SiH3], energy change 39.7 ± 2.1 kcal/mol
* C[C@H]1O[C@@H](F)C=C1[SiH3], energy change -24.4 ± 0.6 kcal/mol

---

From C=COC(C=C)C=O
* O=C/C=C/CCC=O, energy change -22.1 ± 0.3 kcal/mol
* C=C/C=C/OCC=O, energy change -1.1 ± 0.3 kcal/mol
* C=C=CC=O.CC=O, energy change 12.2 ± 0.3 kcal/mol
* C=CC=O.C=CC=O, energy change 2.5 ± 0.3 kcal/mol
* C#C.C=CO/C=C/O, energy change 49.4 ± 0.3 kcal/mol
* C=CO/C(C=C)=C/O, energy change 5.4 ± 0.3 kcal/mol
* C[C@H]1C=C[C@H](C=O)O1, energy change -19.9 ± 0.3 kcal/mol

---

From C#CC(/C=C/P(C)C)OC=C
* C#C/C=C\C(CC=O)P(C)C, energy change -22.2 ± 0.8 kcal/mol
* CP(C)/C=C/C=C=CCC=O, energy change -25.6 ± 0.8 kcal/mol
* C=C=C/C=C/P(C)C.C=C=O, energy change -4.0 ± 0.8 kcal/mol
* C=COC1=CC(P(C)C)C=C1, energy change -40.8 ± 0.8 kcal/mol
* C=COC1=CCC(P(C)C)=C1, energy change -41.6 ± 0.8 kcal/mol

---

From C=COC(/C=C/C(N)=O)C(=O)O
* C[C@H]1OC(=O)[C@H](/C=C/C(N)=O)O1, energy change -13.9 ± 0.8 kcal/mol
* C=COC(/C=C/C(=N)O)C(=O)O, energy change 11.8 ± 0.8 kcal/mol
* C=CO/C=C/CC(N)=O.O=C=O, energy change -6.9 ± 0.8 kcal/mol
* NC(=O)/C=C/C1OCCOC1=O, energy change -2.4 ± 0.8 kcal/mol
* C=COC/C=C/C(N)=O.O=C=O, energy change -6.6 ± 0.8 kcal/mol

---

From C=COC(/C=C/O)C(=O)O
* O=CCC(O)/C=C/C(=O)O, energy change -20.6 ± 0.4 kcal/mol
* C=CO/C=C/CO.O=C=O, energy change -4.1 ± 0.4 kcal/mol
* C=CO[C@H]1C[C@@H](O)OC1=O, energy change -12.1 ± 0.4 kcal/mol

---

From C=COC/C=C\Oc1ccccc1
* C=CC(CC=O)Oc1ccccc1, energy change -15.4 ± 0.5 kcal/mol

---

From C=COC(C#CC)/C=C/N(C)C
* CC(=C=C/C=C/N(C)C)CC=O, energy change -22.3 ± 0.8 kcal/mol
* C=C[O-].CC#C/C=C/C=[N+](C)C, energy change 25.8 ± 0.9 kcal/mol

---

From C=COC(/C=C/P(C)C)NC(C)=O
* CC(=O)/N=C\C=C\P(C)C.CC=O, energy change 11.3 ± 0.9 kcal/mol
* C.C=COC(/C=C/P(C)C)N=C=O, energy change 17.8 ± 0.9 kcal/mol